Isomers, calculated energies in kcal/mol (electronic energies, gas phase; best shapes found; ±0.6 kcal/mol)

CC(C)(C)C(Cl)C#[O+] < C[C+](C)C(C)C(=O)Cl < CC(C)(C)C1=[O+]C1Cl
0.0, 3.3, 28.6